Calculated reactions, lowest barriers found (gas phase, electronic energies; reactants and products apart; closed-shell steps only)

Reactions of NCc1c[nH][siH]c1
→ NCC1=C[NH+]=[Si-]C1: activation energy 70 ± 2 kJ/mol, reaction energy -32 ± 2 kJ/mol
→ NCC1=C[NH2+][Si-]=C1: activation energy 158 ± 2 kJ/mol, reaction energy 82 ± 2 kJ/mol
→ NCC1=C[SiH]=NC1: activation energy 222 ± 2 kJ/mol, reaction energy 64 ± 2 kJ/mol

Reactions of CNC(=N)C1C=CN=CO1
→ CNC(=N)/C=C\C=N/C=O: activation energy 126 ± 3 kJ/mol, reaction energy 18 ± 3 kJ/mol
→ CNC(=N)C1=CC=NCO1: activation energy 200 ± 3 kJ/mol, reaction energy -2 ± 3 kJ/mol
→ C1=COC=NC1.CNC#N: activation energy 242 ± 3 kJ/mol, reaction energy 87 ± 3 kJ/mol
→ CN1C(=N)[C@@H]2C[C@H]1N=CO2: activation energy 257 ± 9 kJ/mol, reaction energy -50 ± 3 kJ/mol
→ CNC(=N)[C@@]12CC=N[C@@H]1O2: activation energy 284 ± 3 kJ/mol, reaction energy 33 ± 3 kJ/mol
→ C1=COC=NC1.CN=C=N: activation energy 293 ± 3 kJ/mol, reaction energy 102 ± 3 kJ/mol
→ C/N=C1\N[C@@H]2NC=C[C@H]1O2: activation energy 301 ± 3 kJ/mol, reaction energy -9 ± 3 kJ/mol

Reactions of C=C(C)C(=O)[C@@H](C)[C@H](C)Cl
→ C=C(C)C(=O)/C(C)=C/C.Cl: activation energy 231 ± 3 kJ/mol, reaction energy 72 ± 3 kJ/mol
→ C[C@@H]1C(=O)C(C)(C)[C@@]1(C)Cl: activation energy 250 ± 9 kJ/mol, reaction energy 1 ± 3 kJ/mol
→ C=C(C)/C(O)=C/C.C=CCl: activation energy 278 ± 3 kJ/mol, reaction energy 156 ± 3 kJ/mol
→ C[C@H](Cl)[C@H](C)C(O)=C1CC1: activation energy 292 ± 9 kJ/mol, reaction energy 122 ± 3 kJ/mol
→ C=CC(C)Cl.CC(C)=C=O: activation energy 302 ± 3 kJ/mol, reaction energy 138 ± 3 kJ/mol

Reactions of CC/C=C\C(O)CCC
→ C/C=C/C=C/CCC.O: activation energy 269 ± 2 kJ/mol, reaction energy 25 ± 2 kJ/mol
→ C/C=C/C=C\CCC.O: activation energy 289 ± 2 kJ/mol, reaction energy 29 ± 2 kJ/mol
→ CCC[C@@H]1O[C@H]1CCC: activation energy 295 ± 2 kJ/mol, reaction energy 32 ± 2 kJ/mol
→ CC/C=C\C=O.CCC: activation energy 374 ± 2 kJ/mol, reaction energy 43 ± 2 kJ/mol
→ CC[C@@H]1C[C@@H](O)C[C@@H]1C: activation energy 440 ± 2 kJ/mol, reaction energy -68 ± 2 kJ/mol

Reactions of C=C(C)C1C=C1.C[C@H](N)[C@@H](C)P
→ C[C@@H](P)[C@@H](N)CC(C)(C)C1C=C1: activation energy 387 ± 4 kJ/mol, reaction energy -76 ± 4 kJ/mol

Reactions of C=CNC(F)F.CC1(Br)NC1=S
→ C[C@@]1(Br)N[C@H]1SC/C=N/C(F)F: activation energy 108 ± 4 kJ/mol, reaction energy -96 ± 4 kJ/mol